Loss of methanol: 4 computed examples (gas phase, electronic energies; products apart; closed-shell steps only; machine-learned potential)

(reaction energy, barrier; kcal/mol)
CO[C@@](C)(O)C[C@H](Cl)SC → CO.CSC(Cl)CC(C)=O: 12.0 ± 0.7, 50.1 ± 0.7
CCCB(C)CO → CB=CCC.CO: 45.8 ± 0.5, 63.6 ± 0.5
CO[C@@]1(N)C[C@]12O[C@@H]2C → CO.C[C@H]1O[C@]12C=C2N: 32.2 ± 0.6, 71.6 ± 0.6
CCCCCO → C=CCC.CO: 25.9 ± 0.2, 88.4 ± 2.0